Isomers by computed energy, kcal/mol (gas phase, electronic energies; best shapes found; ±0.7 kcal/mol)

isomer,energy
CCC[Si]1(C=O)CCCS1,0.0
CC[Si]1(C=O)CCCSC1,16.2
CC[Si](C)(C=O)CCC=S,32.5
C=CCSC[SiH](C=O)CC,45.2
CCCSC[Si](=C=O)CC,49.5